Calculated reactions, lowest barriers found (electronic energies, gas phase; products apart; machine-learned potential, ±0.6 kcal/mol)

# CC1(F)CBCCC1

| product | barrier (kcal/mol) | reaction energy (kcal/mol) | kind |
|---|---|---|---|
| C=C(C)CCCBF | 14 | -19 |  |
| CC1=CBCCC1.F | 50 | 11 | loss of hydrogen fluoride |
| C=C1CBCCC1.F | 57 | 18 | loss of hydrogen fluoride |
| CB1CCCC1(C)F | 66 | 4 |  |
| CCCB/C=C(/C)F | 98 | 17 |  |